Calculated barriers for different R in [R]C(C)=O with vinyl alcohol (addition) (gas phase, electronic energies; relative to separate molecules; lowest routes found; from a machine-learned potential)

R = chloromethyl: C=CO.CC(=O)CCl → C=C(CCl)OC(C)O

| R | barrier (kcal/mol) | reaction energy (kcal/mol) |
|---|---|---|
| H | 38.5 ± 0.2 | -12.3 ± 0.2 |
| carboxymethyl | 37.1 ± 0.4 | -10.4 ± 0.4 |
| difluoromethyl | 33.1 ± 0.6 | -8.8 ± 0.6 |
| trifluoromethoxy | 40.3 ± 0.8 | 3.4 ± 0.8 |
| chloromethyl | 35.6 ± 0.6 | -11.6 ± 0.6 |
| oxiranyl | 38.1 ± 0.4 | -10.1 ± 0.4 |
| cyclobutyl | 40.7 ± 0.4 | -10.3 ± 0.4 |